Isomers by computed energy, kJ/mol (gas phase, electronic energies; best shapes found; ±3 kJ/mol)

isomer,energy
SC1C=NCC1,0
[S-][N+]1=CCCC1,44
SN1C=CCC1,69
C=C[CH-][N+](=C)S,257

isomer,energy
O=C1CN(C(=O)F)C(=O)N1,0
O=C1CC(=O)N(F)C(=O)N1,249
O=c1cc(O)n(F)c(=O)[nH]1,295
O=C1CC(O)=NC(=O)N1F,299
O=C=NC(=O)C/C(O)=N/F,308
O=C=NC(=O)CC(=O)NF,316
O=C1CC(=O)N(F)C(O)=N1,327
NC(=O)N(F)C(=O)C=C=O,340
O=C=CC(=O)NC(=O)NF,378